Computed reactant, transition state and product (gas phase, electronic energies; ±0.6 kcal/mol)

CN[C@]1(O)N[C@@]1(C)S → CNC(=O)C(C)=N.S (loss of hydrogen sulfide)

Start (Å)
C -1.1 -0.2 -2.2
N -0.6 0.5 -1.1
C 0.4 -0.2 -0.4
O 1.5 -0.5 -1.3
N 0.1 -1.3 0.5
C 0.6 -0.1 1.0
C -0.3 0.8 1.9
S 2.3 -0.3 1.7
H -1.6 -1.2 -1.9
H -1.9 0.4 -2.7
H -0.4 -0.4 -3.0
H -1.3 0.9 -0.5
H 2.2 -0.9 -0.7
H -0.9 -1.4 0.6
H 0.1 1.8 2.0
H -0.4 0.4 2.9
H -1.3 0.9 1.5
H 2.7 1.0 1.6

Saddle point (Å), 18.1 kcal/mol above the start
C -0.7 0.3 -2.6
N -0.6 0.4 -1.1
C 0.3 -0.2 -0.4
O 1.3 -0.8 -1.1
N -0.3 -1.7 1.0
C 0.3 -0.4 1.1
C -0.4 0.7 1.8
S 2.2 -0.5 1.7
H -0.9 -0.8 -2.8
H -1.6 0.9 -2.9
H 0.2 0.6 -3.1
H -1.3 0.8 -0.6
H 1.9 -1.1 -0.4
H -1.0 -1.7 1.7
H 0.1 1.7 1.7
H -0.4 0.4 2.9
H -1.5 0.8 1.5
H 2.6 0.8 1.4

Product (Å), -32.1 kcal/mol from the start
C -0.3 -0.8 -2.7
N -0.8 -0.8 -1.3
C -0.4 0.1 -0.4
O 0.5 1.0 -0.6
N -1.9 -0.9 1.1
C -1.0 -0.0 0.9
C -0.5 0.9 2.0
S 3.3 0.1 1.0
H -0.2 -1.8 -3.0
H -1.0 -0.2 -3.4
H 0.7 -0.3 -2.7
H -1.5 -1.4 -1.0
H 2.4 0.7 0.3
H -2.3 -0.9 2.0
H 0.6 0.7 2.2
H -1.1 0.8 2.9
H -0.6 1.9 1.6
H 4.1 1.1 1.0

Bond lengths, start to saddle to product (Å; atoms in order): C3–N5 1.48, 2.11, 2.39; O4–H13 0.96, 0.99, 2.14; C6–S8 1.80, 1.98, 4.35; S8–H13 2.54, 2.24, 1.34


NCCCC(O)(O)C(F)Cl → NCCCC(=O)C(F)Cl.O (loss of water)

Start (Å)
N -2.2 1.3 -1.4
C -1.4 0.2 -1.9
C -0.7 -0.6 -0.8
C 0.3 0.3 -0.1
C 1.0 -0.4 1.1
O 0.1 -0.9 2.0
O 1.8 -1.4 0.5
C 1.9 0.5 1.9
F 2.6 -0.2 2.7
Cl 3.0 1.4 0.9
H -2.6 1.8 -2.2
H -3.0 0.9 -0.9
H -0.7 0.6 -2.6
H -2.0 -0.6 -2.5
H -1.5 -0.9 -0.1
H -0.2 -1.5 -1.2
H 1.0 0.7 -0.8
H -0.3 1.2 0.4
H -0.4 -1.6 1.6
H 2.3 -1.8 1.2
H 1.3 1.2 2.4

Saddle point (Å), 48.4 kcal/mol above the start
N -2.2 1.2 -1.4
C -1.4 0.1 -1.9
C -0.7 -0.6 -0.8
C 0.3 0.4 -0.1
C 1.2 -0.3 0.9
O 0.4 -1.2 2.1
O 1.9 -1.4 0.5
C 2.0 0.6 1.8
F 2.7 -0.1 2.7
Cl 3.0 1.7 0.9
H -2.6 1.7 -2.2
H -3.0 0.8 -1.0
H -0.6 0.5 -2.6
H -2.0 -0.7 -2.5
H -1.4 -1.0 -0.1
H -0.1 -1.5 -1.1
H 0.9 0.9 -0.8
H -0.3 1.1 0.5
H -0.5 -1.4 1.7
H 1.2 -1.9 1.5
H 1.3 1.3 2.4

Product (Å), 5.5 kcal/mol from the start
N -2.1 1.1 -1.5
C -1.2 0.2 -2.2
C -0.3 -0.5 -1.2
C 0.5 0.4 -0.4
C 1.4 -0.3 0.6
O -0.5 -1.2 2.7
O 1.5 -1.5 0.6
C 1.9 0.5 1.8
F 2.6 -0.3 2.6
Cl 3.0 1.7 1.1
H -2.7 1.7 -2.1
H -2.8 0.5 -1.0
H -0.6 0.9 -2.8
H -1.7 -0.5 -2.9
H -1.0 -1.1 -0.6
H 0.3 -1.2 -1.8
H 1.2 1.0 -1.0
H -0.1 1.1 0.1
H -0.7 -1.4 3.6
H 0.2 -1.8 2.4
H 1.2 1.0 2.3

Changing bonds at start, saddle and product (Å; atoms numbered as listed): C5–O6 1.41, 1.71, 2.89; O7–H20 0.96, 1.30, 2.29; O6–H20 2.49, 1.18, 0.96